Isomers by computed energy, kJ/mol (electronic energies, gas phase; best shapes found; ±3 kJ/mol)

NC[C@H]1NN[C@@H](O)[C@@H](O)O1  0
NC/C=N/NC(O)C(O)O  20
NC[C@@H](NN)O[C@H](O)C=O  67
NC[C@H]1N[N-][C@@H]([OH2+])[C@@H](O)O1  298
[NH3+]C[C-]1NN[C@@H](O)[C@@H](O)O1  312

---

CCC1(C)C/C(=N/C)S1  0
CC[C@]1(C)S[C@H]1/C=N\C  51
CCC(C)(S)C=C=NC  89
CCC(C)([S-])CC#[N+]C  233
CCC(C)([S-])C=C=[NH+]C  241

---

CCNC(CC)C(=S)Cl  0
C=C[C@](S)(Cl)[C@H](N)CC  16
CC[C@H]1N[C@H](C)[C@]1(S)Cl  23

---

BOC1=[N+]([O-])CCC1  0
BO/C(CC=C)=N\O  13
BO[C@]12C[C@H]1CN2O  133